Computed reactions, easiest found (gas phase, electronic energies; ±0.5 kcal/mol)

# [NH2+]=C1[BH-]=CCC1
1. C=CBC(=C)N; reaction energy 8 kcal/mol; barrier 34 kcal/mol
2. NC1=CCCB1; reaction energy -10 kcal/mol; barrier 50 kcal/mol
3. N=C1BCCC1; reaction energy -1 kcal/mol; barrier 68 kcal/mol
4. NC1BC=CC1; reaction energy -1 kcal/mol; barrier 83 kcal/mol